Ring opening: 6 computed examples (electronic energies, gas phase; from a machine-learned potential)

(barrier, reaction energy; eV)
O=NC(=O)C1(N=O)CN1>>C=[NH+]/C(=N/[O-])C(=O)N=O  1.41 ± 0.09  -0.30 ± 0.09
CC1=NCC1(C)F>>C=N/C(C)=C(\C)F  1.56 ± 0.02  0.08 ± 0.02
CC(C)N1CC(SS)=C1CCl>>C=C(SS)/C(CCl)=N/C(C)C  1.28 ± 0.03  -0.59 ± 0.03
NC(=O)N1CN1>>C=[NH+]/N=C(/N)[O-]  1.90 ± 0.02  -0.45 ± 0.02
NC(=O)N1CN1>>C=[NH+]/N=C(\N)[O-]  1.94 ± 0.02  0.16 ± 0.02
C/C=N\N1C=NC1>>C=N/C=N\N=C/C  1.99 ± 0.02  -0.51 ± 0.02